Isomers by computed energy, kcal/mol (gas phase, no zero-point energy; best shapes found; ±0.5 kcal/mol)

CC(=C=S)C(C)N  0
CSC=C=C(C)N  9
CSC#CC(C)N  15
CS/C=C1/NC1C  21

C=C1CONCCC1C  0
C=NOCC(=C)C(C)C  8
C=C(CCN=O)C(C)C  13
[CH]NOCC(=C)C(C)C  49

CC1=C[C@H](O)C[C@@H](C)C1=O  0
COC1=C[C@@H]2O[C@@H]2C[C@H]1C  35
COC(=C=CC=O)C(C)C  46
C=C=C(OC)C(C)CC=O  51
C#C[C@H](OC)[C@H](C)CC=O  55
COC1=C=C[C@H](O)C[C@H]1C  63

BSC1(/C=N/O)CC1  0
CCC1=[S+][BH2-]/C1=N\O  0
O/N=C1\[BH2-][SH+]C12CC2  19